Isomers, calculated energies in kcal/mol (gas phase, electronic energies; best shapes found; machine-learned potential)

| isomer | energy |
|---|---|
| C=NC(N)O | 0.0 |
| CN(N)C=O | 4.2 ± 0.3 |
| CNNC=O | 5.8 ± 0.3 |
| CN1NC1O | 31.6 ± 0.3 |

| isomer | energy |
|---|---|
| CC(C)[C@H]1C[C@H](S)C(=O)O1 | 0.0 |
| CC(C)C1CC(S)=C(O)O1 | 18.3 ± 0.7 |
| CC(C)C(O)CC(S)=C=O | 31.4 ± 0.7 |